Reactions found by calculation (gas phase, electronic energies; relative to separate molecules; machine-learned potential)

C1SS[CH2:4]C1=[CH2:3].CON1OP1[C:1](CCl)=[O:2] → CON1OP1[CH:1](CCl)[O:2][CH2:3]C1=[CH:4]SSC1 (addition): broken C4–H5; formed C1–H5, O2–C3; activation energy 160 ± 4 kJ/mol; ΔE = -35 ± 4 kJ/mol

C1SSC[C:4]1=[CH2:3].CON1OP1C(=[O:1])[CH2:2]Cl → CON1OP1/C([O:1][C:4]1([CH3:3])CSSC1)=[CH:2]/Cl (addition): broken C2–H5; formed O1–C4, H5–C3; activation energy 163 ± 4 kJ/mol; ΔE = -44 ± 4 kJ/mol

C1SSC[C:4]1=[CH2:3].CON1OP1C(=[O:1])[CH2:2]Cl → CON1OP1/C([O:1][C:4]1([CH3:3])CSSC1)=[CH:2]\Cl (addition): broken C2–H5; formed O1–C4, H5–C3; activation energy 167 ± 4 kJ/mol; ΔE = -39 ± 4 kJ/mol

C1SSC[C:4]1=[CH2:3].CON1OP1C(=[O:1])[CH2:2]Cl → CON1OP1/C([O:1][CH2:3][CH:4]1CSSC1)=[CH:2]/Cl (addition): broken C2–H5; formed O1–C3, H5–C4; activation energy 167 ± 4 kJ/mol; ΔE = -40 ± 4 kJ/mol

C1S[S:5][CH2:6][C:4]1=[CH2:3].CON1OP1[C:1](CCl)=[O:2] → CON1OP1[C:1](CCl)([OH:2])[CH2:3][C:4]12CS[S+:5]1[CH-:6]2 (two become one): broken C6–H7; formed C1–C3, O2–H7, C4–S5; activation energy 224 ± 4 kJ/mol; ΔE = 110 ± 4 kJ/mol

C/[CH:3]=C(/P)[OH:4].CSC(S)[CH:2]=[CH2:1] → CS[C@H](S)[CH2:2][CH2:1][C@H:3](C)C(P)=[O:4] (addition): broken O4–H5; formed C1–C3, C2–H5; activation energy 118 ± 3 kJ/mol; ΔE = -140 ± 3 kJ/mol

C/[CH:3]=C(/P)[OH:4].CSC(S)[CH:2]=[CH2:1] → CS[C@H](S)[CH2:2][CH2:1][C@@H:3](C)C(P)=[O:4] (addition): broken O4–H5; formed C1–C3, C2–H5; activation energy 119 ± 3 kJ/mol; ΔE = -140 ± 3 kJ/mol

C/[CH:3]=C(/P)[OH:4].CSC(S)[CH:2]=[CH2:1] → CS[C@H](S)[C@H:2]([CH3:1])[C@H:3](C)C(P)=[O:4] (addition): broken O4–H5; formed C1–H5, C2–C3; activation energy 128 ± 3 kJ/mol; ΔE = -139 ± 3 kJ/mol

C/[CH:4]=[C:5](\O)P.C[S:3][CH:2](S)C=[CH2:1] → C[S:3][C@@:5](O)(P)[C@H:4](C)[CH2:1]/C=[CH:2]/S (two become one): broken C2–S3; formed C1–C4, S3–C5; activation energy 212 ± 9 kJ/mol; ΔE = -79 ± 3 kJ/mol